Loss of methanol, calculated (electronic energies, gas phase; products apart; closed-shell steps only; ±0.6 kcal/mol)

barrier, reaction energy in kcal/mol
CON1CN[C@H]1[C@@H](C)F | CO.C[C@@H](F)[C@H]1N=CN1 | 58.9 | -21.6
CO/C(S)=C\C(C)[SiH3] | CC([SiH3])C=C=S.CO | 39.5 | +19.0
CON(CSCO)C(C)N | CC(N)/N=C/SCO.CO | 59.5 | -20.8
CONCC1=[PH]2NC12Br | CO.N=CC1=[PH]2NC12Br | 58.8 | -22.5
CO[C@](C)(O)[C@H](C)C#N | C=C(O)C(C)C#N.CO | 68.4 | +22.8
COC(=O)C(C)(C)CPF | CC1(C)CP(F)C1=O.CO | 73.1 | +34.2